Calculated reactions, lowest barriers found (gas phase, no zero-point energy; products apart; closed-shell steps only; machine-learned potential, ±3 kJ/mol)

{
  "reactant": "COC#C/C(N)=N\\C#N",
  "reactions_kj_mol": [
    {
      "product": "COC1=C=C(N)N=C=N1",
      "barrier": 119,
      "reaction_energy": 96,
      "type": "ring closure (ring of 6)"
    },
    {
      "product": "CN=C=NC(N)=C=C=O",
      "barrier": 186,
      "reaction_energy": -55,
      "type": "[1,7] shift of a group"
    },
    {
      "product": "COC#CC(=N)NC#N",
      "barrier": 201,
      "reaction_energy": 38,
      "type": "[1,3] hydrogen shift"
    }
  ]
}

{
  "reactant": "CC/C(C)=C(/C)C1C=CC1",
  "reactions_kj_mol": [
    {
      "product": "C=C/C=C/C(C)=C(/C)CC",
      "barrier": 118,
      "reaction_energy": -71,
      "type": "ring opening"
    }
  ]
}

{
  "reactant": "CCC(C)(C)CNN",
  "reactions_kj_mol": [
    {
      "product": "CCC(C)(C)C=N.N",
      "barrier": 308,
      "reaction_energy": -58,
      "type": "loss of ammonia"
    }
  ]
}